Calculated relative energies of isomers, kJ/mol (electronic energies, gas phase; best shapes found; machine-learned potential, ±1.8 kJ/mol)

CC/C=C(/N)NCC < CC/C=C(/[NH-])[NH2+]CC < CC/C=C(/[NH3+])[N-]CC
0, 167, 183

[C-]#[N+]CC=C=N < N=C=C1C=NC1 < C=NC=C=C=N < C1=NCC12C=N2 < N=C1[C@@H]2C=N[C@H]12 < N=CC1=CN=C1
0, 32, 60, 100, 124, 142